Isomers, calculated energies in kcal/mol (gas phase, no zero-point energy; best shapes found; machine-learned potential, ±0.6 kcal/mol)

isomer,energy
CC1=N[C@H](F)[C@@H](C)CP1,0.0
C=C(C)C(F)/N=C(/C)P,24.6
C=C(C)[C@H](F)N1P[C@@H]1C,26.1